Calculated reaction energies (electronic energies, gas phase; reactants and products apart; machine-learned potential)

product, reaction energy (eV)

**CCC(O)([SiH3])SO**
CCC(O)=S.O[SiH3]	-1.62 ± 0.02
CCC(=O)[SiH3].OS	0.80 ± 0.02
CCC(O)(O)S[SiH3]	-1.50 ± 0.02


**O=C=NCc1ccncc1.[SiH4]**
[SiH3]O/C=N/Cc1ccncc1	-1.36 ± 0.03  (addition)
O=C=NCC1=CCN=CC1[SiH3]	0.05 ± 0.03  (addition)
O=C=NCC1=CC([SiH3])N=CC1	0.05 ± 0.03  (addition)
O=C=NCC1C=CN([SiH3])C=C1	-0.59 ± 0.03  (addition)
O=C=NCC1([SiH3])C=CNC=C1	-0.09 ± 0.03  (addition)
[SiH3]OC1=NCC2=CC=NCC21	-0.86 ± 0.03
O/C([SiH3])=N/Cc1ccncc1	-0.29 ± 0.03  (addition)


**C=[N+]=[N-].CN=C=O**
C/N=C(\[O-])C[N+]#N	0.57 ± 0.02  (addition)
C/N=C1\CO1.N#N	-1.00 ± 0.02
CN1CN=NC1=O	-1.21 ± 0.02  ([3+2] cycloaddition)
C/N=C1/N=NCO1	-0.41 ± 0.02  ([3+2] cycloaddition)
C/N=C1\N=NCO1	-0.37 ± 0.02  ([3+2] cycloaddition)
C#[N+][N-]/C(O)=N\C	0.85 ± 0.02  (addition)


**C=COC.CN=C=O**
C=NC(=O)CCOC	-0.29 ± 0.02  (addition)
C=NC(=O)C(C)OC	-0.29 ± 0.02  (addition)
C=COCC(=O)NC	-0.77 ± 0.02  (addition)
C=COCN(C)C=O	-0.56 ± 0.02  (addition)
C/N=C(\CC=O)OC	-0.46 ± 0.02
C=COCO/C=N/C	0.25 ± 0.02  (addition)


**[N-]=[N+]=N/C=C\C=O**
N#N.N=C=CC=O	-2.05 ± 0.02  (loss of nitrogen)
N#N.O=CC1C=N1	-1.09 ± 0.02  (loss of nitrogen)
O=CC1C=NN=N1	-0.03 ± 0.02  (ring closure (ring of 5))
N=N/N=C\C=C=O	0.33 ± 0.02  ([1,6] hydrogen shift)
[N-]=[NH+]/N=C\C=C=O	1.49 ± 0.02  ([1,5] hydrogen shift)


**C=COCC1CSC/C1=C\C**
C=C1CSC/C1=C\C.CC=O	0.18 ± 0.03  (loss of acetaldehyde)
C=COCC(CS)C(=C)C=C	0.80 ± 0.03


**O=C=NCC(F)(F)F.[SiH4]**
O=CN([SiH3])CC(F)(F)F	-1.46 ± 0.03  (addition)
FC(F)(F)C/N=C/O[SiH3]	-1.40 ± 0.03  (addition)
FC(F)(F)C/N=C\O[SiH3]	-1.22 ± 0.03  (addition)
O=C([SiH3])NCC(F)(F)F	-0.84 ± 0.03  (addition)
O/C([SiH3])=N/CC(F)(F)F	-0.34 ± 0.03  (addition)


**C1=CCC=C1.N#Cc1ccc(CN=C=O)cc1**
N#C[C@]12C=CC(CN=C=O)=C[C@H]1[C@H]1C=C[C@@H]2C1	0.15 ± 0.05  ([4+2] cycloaddition)